Calculated barriers (gas phase, no zero-point energy; closed-shell steps only; machine-learned potential)

Start: C/C=C1/CPCN(CC)N1C

| product | barrier (kcal/mol) | kind |
|---|---|---|
| CC/N=C/PC/C(CC)=N\C | 40.6 ± 0.8 |  |
| C/C=N\CPC/C(CC)=N\C | 45.6 ± 2.2 |  |

---

Start: OCSC(F)=C=S

| product | barrier (kcal/mol) | kind |
|---|---|---|
| C=O.FC(=S)C=S | 35.0 ± 0.5 | loss of formaldehyde |
| C=O.FC(S)=C=S | 50.7 ± 2.1 | loss of formaldehyde |

---

Start: CCC(Cl)/C(F)=C\O

| product | barrier (kcal/mol) | kind |
|---|---|---|
| CC/C=C(/F)C=O.Cl | 27.6 ± 0.6 | loss of hydrogen chloride |
| CC[C@H](Cl)[C@H](F)C=O | 66.9 ± 0.6 | [1,3] hydrogen shift |
| CC.O=C/C(F)=C\Cl | 76.4 ± 0.6 | loss of ethane |

---

Start: CC(=N)C#CON

| product | barrier (kcal/mol) | kind |
|---|---|---|
| C.N#CC#CON | 104.6 ± 0.5 | loss of methane |